Lowest calculated barriers found (electronic energies, gas phase; products apart; closed-shell steps only)

product, barrier, reaction energy (kJ/mol)

From CC(=C=CCCl)CN
C=C/C(Cl)=C(\C)CN	191 ± 2	-55 ± 2  ([1,3] shift of a group)
C=N.CC#CCCCl	209 ± 2	88 ± 2
C=N.CC=C=CCCl	322 ± 9	100 ± 2
CC1=CC(CCl)NC1	336 ± 2	-104 ± 2

---

From CO/C(C)=N/CB(O)O
C=NC(=C)OC.OBO	309 ± 3	188 ± 3
C/N=C(\CB(O)O)OC	353 ± 3	0 ± 3
C=C(NCB(O)O)OC	372 ± 3	58 ± 3